Isomers by computed energy, eV (gas phase, no zero-point energy; best shapes found; ±0.03 eV)

isomer,energy
CO[C@H]1CC[C@@H](C)CS1,0.00
CO[C@H]1CC[C@H](C)CS1,0.05
C=C(C)CCC(S)OC,0.83